Calculated reaction energies (electronic energies, gas phase; products apart; from a machine-learned potential, ±4 kJ/mol)

Reactant: OC1CCN1OC(=S)C#CCl
Product: O=C(S)C#CCl.OC1=NCC1
Reaction energy: -117 kJ/mol

Reactant: OC1CCN1OC(=S)C#CCl
Product: O=C(S)C#CCl.OC1CC=N1
Reaction energy: -68 kJ/mol

Reactant: OC1CCN1OC(=S)C#CCl
Product: O=CCCNOC(=S)C#CCl
Reaction energy: -34 kJ/mol

Reactant: OC1CCN1OC(=S)C#CCl
Product: CCN(C=O)OC(=S)C#CCl
Reaction energy: -73 kJ/mol

Reactant: CC(=O)C/C=C/C(C=O)C(N)=O
Product: CC(=O)C/C=C/C=C/O.N=C=O
Reaction energy: 99 kJ/mol

Reactant: CC(=O)C/C=C/C(C=O)C(N)=O
Product: CC(=O)/C=C\[C@H]1[C@@H](O)[C@@H]1C(N)=O
Reaction energy: 61 kJ/mol

Reactant: CC(=O)C/C=C/C(C=O)C(N)=O
Product: CC(=O)CC/C=C/C=O.N=C=O
Reaction energy: 62 kJ/mol

Reactant: CC(=O)C/C=C/C(C=O)C(N)=O
Product: CC(=O)C/C=C/C(C=O)=C(\[NH3+])[O-]
Reaction energy: 106 kJ/mol

Reactant: CC(=O)C/C=C/C(C=O)C(N)=O
Product: C[C@H]1C=C[C@H]([C@@H](C=O)C(N)=O)O1
Reaction energy: 20 kJ/mol

Reactant: CC(=O)C/C=C/C(C=O)C(N)=O
Product: CC(=O)C[C@H]1C[C@H](C=O)C(=O)N1
Reaction energy: -59 kJ/mol

Reactant: O=C[C@H](/C=C/Oc1ccccc1)[C@@H]1CO1
Product: O=CC(=C\CO)/C=C/Oc1ccccc1
Reaction energy: -66 kJ/mol